[1,4] hydrogen shift: 6 computed examples (electronic energies, gas phase; closed-shell steps only)

reaction energy, barrier in kcal/mol
O=C1O[C@@H]2CO[C@]12S → OC1=[O+][C@@H]2CO[C@]12[S-]: 36.4 ± 0.6, 38.0 ± 0.6
C#CN(N)C=C → C=[C-][N+](=N)C=C: 17.0 ± 0.4, 62.1 ± 0.4
C#CN(C)CC=N → C=[C-]/[N+](C)=C\C=N: 17.4 ± 0.5, 60.8 ± 0.5
CO/C(O)=C(\O)SC → CO/C([O-])=C(\O)[SH+]C: 24.2 ± 0.6, 26.0 ± 0.6
O=C(Br)C(=O)C1=NNC1 → [O-]/C(Br)=C(/O)C1=C[NH+]=N1: 28.9 ± 0.6, 62.6 ± 0.7
C/C=C(\N)C1(N=O)CO1 → C/C=C(\[NH-])C1([NH+]=O)CO1: 26.2 ± 2.1, 57.6 ± 2.1